Calculated barriers (electronic energies, gas phase; closed-shell steps only; from a machine-learned potential, ±2 kJ/mol)

# NCC(=O)ONC[SiH3]
1. C=N[SiH3].NCC(=O)O; Ea = 139 kJ/mol
2. C=N.NCC(=O)O[SiH3]; Ea = 155 kJ/mol
3. N=C[SiH3].NCC(=O)O; Ea = 163 kJ/mol
4. NCC1ONC[SiH2]O1; Ea = 179 kJ/mol

---

# N#Cc1ccc(C2COC2=O)cc1
1. C=Cc1ccc(C#N)cc1.O=C=O; Ea = 170 kJ/mol  (retro-[2+2] cycloaddition)
2. C=O.N#Cc1ccc(C=C=O)cc1; Ea = 250 kJ/mol  (retro-[2+2] cycloaddition)
3. N#Cc1ccc(C(=C=O)CO)cc1; Ea = 328 kJ/mol
4. N#Cc1ccc(C2=C(O)OC2)cc1; Ea = 380 kJ/mol  ([1,3] hydrogen shift)

---

# C=CC[C@@H]1C[C@H]1Cl
1. C=C/C=C/CCCl; Ea = 288 kJ/mol
2. C=C/C=C\CCCl; Ea = 293 kJ/mol